Computed reactions, easiest found (gas phase, electronic energies; reactants and products apart; machine-learned potential, ±0.02 eV)

{
  "reactant": "NN.O=C(O)C1CO1",
  "reactions_ev": [
    {
      "product": "NNC(O)(O)C1CO1",
      "barrier": 1.43,
      "reaction_energy": -0.2,
      "type": "addition"
    },
    {
      "product": "NNC(=O)C1CO1.O",
      "barrier": 1.62,
      "reaction_energy": -0.43
    },
    {
      "product": "NNCC(O)C(=O)O",
      "barrier": 2.01,
      "reaction_energy": -1.53
    }
  ]
}